Retro-[2+2] cycloaddition, calculated barrier and reaction energy (electronic energies, gas phase; products apart; closed-shell steps only)

(barrier, reaction energy; kJ/mol)
C/C(=C\O)C1CCO1>>C=C/C(C)=C/O.C=O  222 ± 9  +34 ± 1
CP1CC(C)(S)S1>>C=PC.CC(=S)S  266 ± 2  +156 ± 2
CP1CC(C)(S)S1>>C=C(C)S.CP=S  136 ± 9  +95 ± 2
CCC1(CC)NC(N)N1C>>C/N=C\N.CCC(=N)CC  199 ± 3  +5 ± 3
CC1=CO[C@]2(C1)C[C@@H](C)O2>>C=C1CC(C)=CO1.CC=O  205 ± 2  +57 ± 2
CC=C=C1CN(C)O1>>C=NC.CC=C=C=O  109 ± 9  -110 ± 2
C[C@H]1NCO[C@@]12CSC2=O>>C=C1OCNC1C.O=C=S  224 ± 3  -6 ± 3
CN1C=NC1O>>C#N.C/N=C\O  188 ± 2  -23 ± 2
C[C@H](F)N1CC[C@H]1C>>C=CC.C=NC(C)F  277 ± 9  +77 ± 2
CCC1=C(O)C(=S)S1>>CCC#CO.S=C=S  230 ± 2  +92 ± 2
COC[C@]12OC[C@H]1[C@H]2Cl>>C=O.COCC1=CC1Cl  305 ± 3  +109 ± 3
C=NC1(F)CCC1=O>>C=C=O.C=NC(=C)F  234 ± 2  +91 ± 2